Lowest calculated barriers found (gas phase, electronic energies; products apart)

CC[SiH2]C(C)=O
→ C[CH-]/[O+]=[SiH]/CC: reaction energy 34.3 ± 2.0 kcal/mol, activation energy 52.7 ± 0.4 kcal/mol
→ CC[SiH2]C.[C-]#[O+]: reaction energy -4.3 ± 0.4 kcal/mol, activation energy 53.6 ± 0.4 kcal/mol  (loss of carbon monoxide)
→ CC[Si@H]1O[C@H]1C: reaction energy -3.6 ± 0.4 kcal/mol, activation energy 54.4 ± 0.4 kcal/mol
→ CC/[SiH]=C(/C)O: reaction energy 29.9 ± 0.4 kcal/mol, activation energy 62.0 ± 0.4 kcal/mol  ([1,3] hydrogen shift)
→ C=C(O)[SiH2]CC: reaction energy 6.5 ± 0.4 kcal/mol, activation energy 66.4 ± 0.4 kcal/mol  ([1,3] hydrogen shift)